Lowest calculated barriers found (electronic energies, gas phase; products apart; closed-shell steps only; machine-learned potential)

From C[C@@H]1CN(N)[C@@H](C)N1

| product | barrier (kcal/mol) | reaction energy (kcal/mol) |
|---|---|---|
| C=CN(N)CC(C)N | 75.4 ± 0.6 | 14.1 ± 0.6 |

* * *

From C=C1SC2C=C1SC2=N

| product | barrier (kcal/mol) | reaction energy (kcal/mol) |
|---|---|---|
| C=C1SC12C=CC(=N)S2 | 7.1 ± 2.1 | -57.4 ± 2.1 |

* * *

From O=C1CC1(O)O

| product | barrier (kcal/mol) | reaction energy (kcal/mol) |
|---|---|---|
| C=C(O)C(=O)O | 8.6 ± 0.3 | -50.0 ± 0.3 |
| C=C(O)O.[C-]#[O+] | 41.2 ± 0.2 | -28.7 ± 0.2 |

* * *

From O=C(F)[C@@H]1N[C@@H]1S

| product | barrier (kcal/mol) | reaction energy (kcal/mol) |
|---|---|---|
| O/C(F)=C\NC=S | 25.0 ± 0.5 | -5.2 ± 0.5 |
| NC(C=S)C(=O)F | 38.4 ± 0.5 | -10.7 ± 0.5 |
| F.O=C1S[C@H]2N[C@@H]12 | 49.1 ± 0.5 | 18.3 ± 0.5 |
| O[C@]1(F)S[C@H]2N[C@H]21 | 52.3 ± 0.5 | 17.9 ± 0.5 |
| O/C(F)=C\N=C\S | 53.5 ± 0.5 | 2.4 ± 0.5 |
| O=C(F)C1C=N1.S | 69.5 ± 0.6 | 27.0 ± 0.5 |